Addition, calculated barrier and reaction energy (electronic energies, gas phase; relative to separate molecules; closed-shell steps only; machine-learned potential, ±0.8 kcal/mol)

barrier, reaction energy in kcal/mol
- CCOCSC.S=C1CCCO1 → CCOCSCC1(S)CCCO1: 68.1, -8.8
- BO.COCOP(=O)(O)O → COCO[PH](O)(O)OBO: 7.9, -10.0
- C/C=C(\F)OC.S[C@@]12CC[C@@H]1O2 → CC[C@](F)(OC)S[C@@]12CC[C@@H]1O2: 33.0, -27.6
- CC1N=CCS1.CN(C)CC=N → CC1=NC(NCCN(C)C)CS1: 24.1, -22.7
- C#N.O=C(O)CCOP(=O)(O)O → N=COP(=O)(O)OCCC(=O)O: 21.6, -3.9
- COP(=O)(O)O.c1cc[nH]c1 → COP(O)(O)(O)c1ccc[nH]1: 57.0, 15.3
- C=CCPCC.C=NNCC → CC/N=N/CC(C)CPCC: 28.0, -26.4
- CN(S)CO.N=C(CN)CBr → CN(S)COC(N)(CN)CBr: 31.7, -11.2
- C#CBC=C.O=CC(F)Cl → C#CB(C=C)OCC(F)Cl: 8.0, -59.2
- C=CN(C)C.COP(=O)(O)O → COP(=O)(O)OCCN(C)C: 40.1, -7.2
- C=C(CO)CF.CC#CC(O)F → C=C=C(C[C@@H](CO)CF)[C@H](O)F: 31.8, -26.5
- C=P.O=P(O)(O)OCc1ccccc1 → CPOP(=O)(O)OCc1ccccc1: 6.9, -35.4
- CC(C#N)ON.N=C1C=NO1 → CC(ON)C(=N)/N=C1/C=NO1: 58.1, -6.4
- C=C1NC1S.CC(=N)/N=C\O → C/C(N)=N/[C@@H](O)/C=C1\N[C@@H]1S: 36.4, -12.0
- C=CC(=O)N=C.CC/C=C(/C)F → C=C/C(O)=N/C/C(CC)=C(\C)F: 25.9, -19.2